Loss of methane, calculated barrier and reaction energy (gas phase, electronic energies; products apart; closed-shell steps only; machine-learned potential, ±2 kJ/mol)

(barrier, reaction energy; kJ/mol)
CCC(C)(P)/C=C(/C)S | C.CC/C(P)=C/C(C)=S | 269 | 58
COC(C)(O)N(C)C | C.COC(=O)N(C)C | 274 | -59
C=C(C)C(C)(O)OC | C.C=C(C)C(=O)OC | 326 | -26
COC(C)(O)Cc1ccccc1 | C.COC(=O)Cc1ccccc1 | 339 | -11
CC(C)[C@@H](F)C[C@H](C)O | C.CC(C)C(F)CC=O | 397 | 58
COC(O)CCCl | C.O=C(O)CCCl | 408 | -71